Loss of formaldehyde: 6 computed examples (gas phase, no zero-point energy; products apart; closed-shell steps only; ±2 kJ/mol)

(barrier, reaction energy; kJ/mol)
C=C(NCO)C(=O)F → C=C(N)C(=O)F.C=O: 201, +66
CC[C@H](P)[C@H](S)CO → C=O.CCC(P)CS: 404, +81
C/C(N)=C/NCO → C=O.CC(N)C=N: 213, +83
O=CCCC(=O)OCO → C=O.O=CCCC(=O)O: 101, +71
CCN(C)COC → C=O.CCN(C)C: 289, +52
COC#CC(OC)OCC=O → C=O.COC=C=COCC=O: 183, +12